Calculated barriers for different R in [R]C(C)(O)O (loss of methane) (gas phase, electronic energies; products apart; closed-shell steps only; lowest routes found)

R = fluoromethyl: CC(O)(O)CF → C.O=C(O)CF

R,barrier / kJ/mol,reaction energy / kJ/mol
dimethylamino,289 ± 2,-56 ± 2
amino,311 ± 2,-46 ± 1
methoxy,321 ± 1,-34 ± 1
tert-butyl,328 ± 1,-19 ± 1
4-aminophenyl,329 ± 3,-30 ± 3
cyclopropyl,330 ± 1,-21 ± 1
isopropyl,330 ± 1,-16 ± 1
cyclobutyl,331 ± 1,-11 ± 1
isopropenyl,331 ± 1,-22 ± 1
dimethylphosphino,331 ± 2,-20 ± 2
ethyl,333 ± 1,-16 ± 1
hydroxy,333 ± 1,-31 ± 1
4-fluorophenyl,334 ± 3,-23 ± 3
silyl,334 ± 2,-18 ± 2
2-thienyl,336 ± 3,-23 ± 3
4-chlorophenyl,336 ± 3,-22 ± 3
2-hydroxyethyl,336 ± 1,-12 ± 1
methyl,336 ± 1,-14 ± 1
4-cyanophenyl,338 ± 4,-17 ± 4
2-furyl,338 ± 2,-17 ± 2
hydroxymethyl,343 ± 1,0 ± 1
methoxymethyl,343 ± 1,0 ± 1
carboxymethyl,344 ± 1,0 ± 1
fluoromethyl,344 ± 2,6 ± 2
methylthio,345 ± 2,-32 ± 2
H,346 ± 1,-3 ± 1
2-oxopropyl,350 ± 2,5 ± 1
ethynyl,351 ± 1,-6 ± 1
trifluoromethyl,360 ± 2,29 ± 2
carboxy,361 ± 1,15 ± 1
difluoromethyl,361 ± 2,25 ± 2
cyano,362 ± 2,13 ± 2
acetyl,365 ± 1,5 ± 1